Computed reactions and their energies (gas phase, no zero-point energy; relative to separate molecules; products apart, ions in contact; ±0.7 kcal/mol)

# C=CC1(N)OS1.CC1SCN1S
  C[C@@H]1SCN1S[C@@H](C)[C@@]1(N)OS1   energy change -26.0 kcal/mol
  C[C@H]([C@@]1(N)OS1)[C@@]1(C)SCN1S   energy change -25.1 kcal/mol


# C#CN(CCN)CC(C)C
  C=C1NCCN1CC(C)C   energy change -38.3 kcal/mol
  C=C(C)C.C=C=NCCN   energy change +1.9 kcal/mol
  CC1(C)C[C]N(CCN)C1   energy change -11.1 kcal/mol
  CC(C)CN1[C]CNCC1   energy change -3.0 kcal/mol
  C#CN(C)CC(C)C.C=N   energy change +22.3 kcal/mol


# COCC1(F)C=C([O-])OC1=O
  COCC1=CC(=O)OC1([O-])F   energy change -3.3 kcal/mol
  COCC1=CC(=O)OC1=O.[F-]   energy change +2.2 kcal/mol